Lowest calculated barriers found (gas phase, electronic energies; reactants and products apart; ±3 kJ/mol)

Reactions of C=CCNC.O=C=CC(=O)S

| product | reaction energy (kJ/mol) | barrier (kJ/mol) |
|---|---|---|
| CNCC1CC(=O)C=C(S)O1 | -122 | 114 |
| C=CCN(C)C(O)(S)C=C=O | 5 | 145 |
| C=CCNCC(=O)/C=C(\O)S | -91 | 157 |
| C=CC(NC)C(=O)/C=C(\O)S | -90 | 175 |
| CNCCCSC(=O)C=C=O | -109 | 197 |

Reactions of CC1(C)CC(C)(N)N1

| product | reaction energy (kJ/mol) | barrier (kJ/mol) |
|---|---|---|
| CC(=N)CC(C)(C)N | -37 | 229 |
| C=C(C)N.CC(C)=N | 44 | 253 |
| CC1=NC(C)(C)C1.N | 48 | 257 |
| C=C(C)C.CC(=N)N | 18 | 277 |
| C=C1CC(C)(C)N1.N | 75 | 303 |